Easiest reactions found, calculated (gas phase, electronic energies; reactants and products apart; closed-shell steps only; machine-learned potential)

From CC/C(O)=N\O.N#CC#CNS

| product | reaction energy (kcal/mol) | barrier (kcal/mol) |
|---|---|---|
| CCC(O)(NO)C(=C=NS)C#N | -22.8 ± 0.8 | 21.1 ± 0.8 |

---

From C=C(O)C1=NCN1OC=O

| product | reaction energy (kcal/mol) | barrier (kcal/mol) |
|---|---|---|
| C=N/C(=N/OC=O)C(=C)O | -10.5 ± 0.7 | 19.9 ± 0.7 |
| C=C(O)C1=NCN1.O=C=O | -55.7 ± 0.7 | 48.6 ± 0.9 |
| C=C(O)C12N=CN1OCO2 | 14.6 ± 0.7 | 58.3 ± 0.8 |
| C=C(O)C#N.C=NOC=O | -2.2 ± 0.7 | 68.9 ± 0.7 |

---

From O=CNC(Cl)Cl.c1cc[nH]c1

| product | reaction energy (kcal/mol) | barrier (kcal/mol) |
|---|---|---|
| ClC(Cl)N[C@@H]1O[C@H]2C=C[C@@H]1N2 | 22.8 ± 0.8 | 35.1 ± 0.8 |
| ClC(Cl)/N=C\OC1CC=CN1 | 19.1 ± 0.8 | 42.5 ± 0.8 |
| O=CN(C(Cl)Cl)C1C=CNC1 | 3.4 ± 0.8 | 43.6 ± 0.8 |
| O=CN(C(Cl)Cl)C1C=CCN1 | 5.2 ± 0.8 | 46.5 ± 0.9 |
| O[C@@H](NC(Cl)Cl)[C@@H]1C=CN=C1 | 14.8 ± 0.8 | 46.6 ± 0.8 |
| O=C(NC(Cl)Cl)C1C=CCN1 | -4.5 ± 0.8 | 49.0 ± 0.8 |

---

From CCC/C(C)=C\P

| product | reaction energy (kcal/mol) | barrier (kcal/mol) |
|---|---|---|
| CCCC1(C)CP1 | -2.8 ± 0.5 | 49.7 ± 2.1 |
| C=C.C=C(C)CP | 27.1 ± 0.5 | 60.5 ± 0.5 |
| CCCC(C)C=P | 1.6 ± 0.5 | 64.9 ± 0.5 |
| C=C(C)C=P.CC | 18.5 ± 0.5 | 74.2 ± 0.5 |
| C[C@@H]1CCC[C@@H]1P | -11.1 ± 0.5 | 107.0 ± 0.5 |

---

From CC1CC(C)(C)N1

| product | reaction energy (kcal/mol) | barrier (kcal/mol) |
|---|---|---|
| C=CC.CC(C)=N | 11.4 ± 0.5 | 60.4 ± 2.1 |
| C=C(C)C.CC=N | 12.9 ± 0.5 | 60.9 ± 2.1 |
| C=CCC(C)(C)N | -4.4 ± 0.5 | 68.5 ± 0.5 |
| C.CC1=NC(C)C1 | 14.1 ± 0.5 | 86.0 ± 2.1 |

---

From C/C=N/NC=O.C1CN=NOC1

| product | reaction energy (kcal/mol) | barrier (kcal/mol) |
|---|---|---|
| CC(/N=N/C=O)N1NCCCO1 | 10.6 ± 0.8 | 37.7 ± 0.8 |